Calculated relative energies of isomers, kJ/mol (electronic energies, gas phase; best shapes found; from a machine-learned potential, ±2 kJ/mol)

| isomer | energy |
|---|---|
| O/C=C(/S)CCS | 0 |
| OC[C@H](S)[C@@H]1CS1 | 11 |
| OCC(=S)CCS | 13 |
| OC/C(S)=C\CS | 27 |
| C=CC(S)(S)CO | 33 |
| SCCC1(S)CO1 | 72 |

| isomer | energy |
|---|---|
| CCC(Cl)CSC | 0 |
| CCC(CCl)SC | 5 |
| CCCC(Cl)SC | 5 |

| isomer | energy |
|---|---|
| CCC12CN(CO1)CO2 | 0 |
| CN1COC2(CC2)OC1 | 110 |
| CN1CO[C@@H]2C[C@@H]2OC1 | 154 |
| C=[N+]([CH2-])COC1(O)CC1 | 268 |

| isomer | energy |
|---|---|
| CSBC(C)(C)OC(=O)O | 0 |
| CC(C)(O)BSCC(=O)O | 29 |
| CC(C)(OC(=O)O)[BH-]1C[SH+]1 | 63 |

| isomer | energy |
|---|---|
| C=C/C(Cl)=C/C(C)N | 0 |
| C=CC(Cl)/C(N)=C\C | 6 |
| C=CC(Cl)C/N=C/C | 12 |
| C[C@H]1[C@@H]2[C@@H](Cl)CCN21 | 12 |
| C=CC(Cl)/C=N/CC | 20 |
| C=C[C@H](Cl)[C@H](N)C=C | 22 |
| C=C[C@H](Cl)[C@@H]1N[C@H]1C | 56 |
| C=CC(Cl)/C=[NH+]/[CH-]C | 144 |

| isomer | energy |
|---|---|
| C/C(=C\F)CC(=O)Br | 0 |
| CC1(Br)CC(O)=C1F | 85 |
| CC1=C(F)C(O)(Br)C1 | 86 |
| C=C(C)/C(F)=C(/O)Br | 86 |
| C=C(C)/C(F)=C(\O)Br | 86 |